Calculated relative energies of isomers, kJ/mol (gas phase, no zero-point energy; best shapes found; ±2 kJ/mol)

| isomer | energy |
|---|---|
| CC1(F)C=CPC1 | 0 |
| C=C(C)/C=C\PF | 8 |
| CC1=CC(F)PC1 | 13 |
| C[C@@H]1CP2[C@H]1[C@@H]2F | 79 |